Computed reactions and their energies (electronic energies, gas phase; relative to the pair in contact; products in contact)

product, reaction energy (kcal/mol)

[N-]=[N+]=NCOc1ccccc1.[OH-]
O.[N-]=N/N=C\Oc1ccccc1	4.6 ± 0.8  (hydrogen transfer between molecules)
OCOc1ccccc1.[N-]=[N+]=[N-]	-27.7 ± 0.8  (substitution at carbon)

CN=[N+]=[N-].O=[N+]=O
C/N=N/N=O.N#[O+]	6.4 ± 0.7  (substitution at oxygen)
CO[N+](=O)N=[N+]=[N-]	-8.5 ± 0.5
C=[N+]=NN[N+](=O)[O-]	0.8 ± 0.5  (addition)
CN([N+]#N)[N+](=O)[O-]	-7.0 ± 0.5
C=N/[NH+]=N\[N+](=O)[O-]	8.0 ± 0.6  (addition)

FCCS.[Cl-]
F.[S-]CCCl	-0.6 ± 0.4
SCCCl.[F-]	24.1 ± 0.4  (substitution at carbon)
C=CF.S.[Cl-]	14.5 ± 0.3  (loss of hydrogen sulfide)
FCCCl.[SH-]	22.6 ± 0.4  (substitution at carbon)

N#Cc1ccc(CN=[N+]=[N-])cc1.O=[N+]=O
N#Cc1ccc(C[N+](=O)N=[N-])cc1.N#[O+]	-13.2 ± 1.1  (substitution at oxygen)

CP(C)CN=[N+]=[N-].C[O-]
COCP(C)C.[N-]=[N+]=[N-]	-30.4 ± 0.6  (substitution at carbon)

CCS.O=P([O-])(O)O
CC[S-].O=P(O)(O)O	-3.7 ± 0.6  (hydrogen transfer between molecules)
CCOP(=O)(O)O.[SH-]	28.4 ± 0.6  (substitution at carbon)
C=C.O=P(O)(O)O.[SH-]	12.4 ± 0.6  (loss of ethylene)